Calculated reaction energies (gas phase, electronic energies; reactants and products apart; ±0.7 kcal/mol)

CCC(=C=[NH:2])N=C=[CH:1]C → CC[C-](C#[N:2])[N+]#C[CH2:1]C ([1,6] hydrogen shift): broken N2–H3; formed C1–H3; energy change -9.8 kcal/mol

CCC(N=C=[CH:1]C)=[C:2]=N → CC/C(=N/C#[C:1]C)[CH:2]=N ([1,5] hydrogen shift): broken C1–H3; formed C2–H3; energy change -5.3 kcal/mol

CCC(=C=N)N=[C:2]=C[CH3:1] → CCC(=C=N)/N=[CH:2]\C=[CH2:1] ([1,3] hydrogen shift): broken C1–H3; formed C2–H3; energy change -6.7 kcal/mol

* * *

CN(C(O)Cl)[OH:1].O=C(O)[C:2]1=[N:3]S1 → CN([C@@H](O)Cl)[O:1][C@:2]1(C(=O)O)S[NH:3]1 (addition): broken O1–H4; formed O1–C2, H4–N3; energy change -27.4 kcal/mol

CN(C(O)Cl)[OH:1].O=[C:2](C1=NS1)[OH:3] → CN(C(O)Cl)[O:1][C:2](=O)C1=NS1.[OH2:3] (exchange): broken O1–H4, C2–O3; formed O1–C2, H4–O3; energy change +3.8 kcal/mol

* * *

CC[C:4]#C[C:3](C)(C)[N:2]=C=[CH2:1] → CC[C:4](=C=[C:3](C)C)[CH2:1]C#[N:2] ([3,3] sigmatropic shift): broken N2–C3; formed C1–C4; energy change -30.7 kcal/mol

CCC#C[C:3](C)([N:2]=C=[CH2:1])[CH3:4] → C([CH3:1])#[N:2].CCC#C[C:3](C)=[CH2:4] (fragmentation): broken N2–C3, C4–H5; formed C1–H5; energy change -9.3 kcal/mol